Calculated reaction path (gas phase, electronic energies; ±0.6 kcal/mol)

COc1ccc(/C=C/CO)cc1 → COc1ccc(CC2CO2)cc1

24
reactant, positions in Å
C -1.83 0.57 0.11
C -2.40 1.52 -0.64
C -3.81 1.97 -0.45
O -3.89 3.36 -0.16
C -0.46 0.08 0.02
C -0.06 -0.99 0.82
C 1.24 -1.51 0.77
C 2.16 -0.95 -0.10
O 3.45 -1.36 -0.24
C 3.86 -2.43 0.59
C 1.78 0.13 -0.92
C 0.49 0.62 -0.86
H -2.44 0.10 0.88
H -1.84 2.03 -1.42
H -4.38 1.84 -1.37
H -4.29 1.38 0.33
H -3.34 3.53 0.60
H -0.77 -1.43 1.50
H 1.50 -2.33 1.41
H 4.90 -2.61 0.35
H 3.77 -2.17 1.65
H 3.28 -3.33 0.39
H 2.51 0.55 -1.59
H 0.23 1.45 -1.50

24
transition state, 72.5 kcal/mol above the reactant
C -2.03 0.41 0.07
C -2.70 0.89 -1.08
C -3.95 1.62 -0.83
O -3.08 2.67 -0.45
C -0.60 0.08 0.07
C -0.11 -0.95 0.88
C 1.25 -1.28 0.91
C 2.14 -0.57 0.11
O 3.48 -0.80 0.05
C 3.98 -1.83 0.88
C 1.67 0.47 -0.70
C 0.32 0.79 -0.71
H -2.66 -0.10 0.79
H -2.19 1.06 -2.02
H -4.55 1.87 -1.70
H -4.57 1.21 -0.03
H -2.31 1.72 0.28
H -0.80 -1.51 1.50
H 1.58 -2.08 1.55
H 5.05 -1.86 0.71
H 3.79 -1.61 1.94
H 3.54 -2.80 0.63
H 2.38 1.02 -1.31
H -0.01 1.61 -1.32

24
product, 13.0 kcal/mol relative to the reactant
C -2.14 0.44 0.34
C -2.72 0.59 -1.03
C -3.89 1.45 -1.27
O -2.57 1.88 -1.64
C -0.66 0.18 0.32
C -0.12 -0.99 0.83
C 1.26 -1.24 0.81
C 2.11 -0.29 0.26
O 3.46 -0.42 0.18
C 4.02 -1.60 0.72
C 1.58 0.89 -0.27
C 0.22 1.12 -0.24
H -2.64 -0.39 0.84
H -2.54 -0.23 -1.72
H -4.54 1.24 -2.11
H -4.32 1.98 -0.44
H -2.36 1.34 0.91
H -0.77 -1.73 1.27
H 1.64 -2.16 1.23
H 5.09 -1.52 0.57
H 3.81 -1.68 1.79
H 3.65 -2.48 0.21
H 2.26 1.61 -0.70
H -0.18 2.03 -0.66

Changing bonds at start, saddle and product (Å; atoms numbered as listed): O4–H17 0.96, 1.42, 2.61; C1–H17 3.35, 1.35, 1.09; C2–O4 2.42, 1.93, 1.43


C[C@H]1C[C@@](C)(O)[C@H](O)S1 → C[C@H](S)C[C@@](C)(O)C=O

21
reactant, positions in Å
C -2.52 0.48 1.21
C -1.24 -0.14 0.68
C -0.76 0.47 -0.63
C 0.72 0.16 -0.78
C 0.97 -1.31 -1.06
O 1.23 0.96 -1.84
C 1.34 0.59 0.56
O 2.63 0.08 0.80
S 0.15 0.12 1.86
H -2.40 1.55 1.34
H -2.80 0.05 2.17
H -3.33 0.30 0.50
H -1.38 -1.21 0.56
H -1.33 0.09 -1.48
H -0.88 1.56 -0.60
H 0.62 -1.95 -0.25
H 2.03 -1.49 -1.20
H 0.45 -1.59 -1.98
H 2.17 0.80 -1.89
H 1.46 1.68 0.55
H 2.53 -0.85 1.03

21
transition state, 52.1 kcal/mol above the reactant
C -2.50 0.13 1.24
C -1.11 -0.22 0.76
C -0.72 0.50 -0.53
C 0.76 0.29 -0.82
C 1.06 -1.12 -1.29
O 1.09 1.23 -1.84
C 1.62 0.63 0.43
O 2.45 -0.24 0.91
S 0.16 0.33 1.97
H -2.59 1.21 1.42
H -2.75 -0.39 2.15
H -3.23 -0.14 0.47
H -1.01 -1.30 0.65
H -1.33 0.15 -1.36
H -0.89 1.57 -0.40
H 0.82 -1.85 -0.52
H 2.12 -1.23 -1.50
H 0.48 -1.33 -2.18
H 1.98 1.04 -2.15
H 1.89 1.70 0.45
H 1.36 -0.61 1.68

21
product, 12.5 kcal/mol relative to the reactant
C -2.55 0.23 1.07
C -1.11 -0.20 0.80
C -0.54 0.59 -0.37
C 0.86 0.22 -0.84
C 1.05 -1.26 -1.08
O 1.01 0.96 -2.06
C 1.94 0.79 0.08
O 2.87 0.15 0.50
S -0.19 0.04 2.36
H -2.59 1.28 1.36
H -2.99 -0.36 1.88
H -3.15 0.10 0.17
H -1.10 -1.27 0.58
H -1.20 0.44 -1.23
H -0.56 1.65 -0.13
H 1.00 -1.82 -0.15
H 2.03 -1.45 -1.52
H 0.28 -1.62 -1.76
H 1.85 0.71 -2.46
H 1.83 1.87 0.27
H 0.89 -0.67 2.06

Bond lengths, start to saddle to product (Å; atoms in order): C7–S9 1.83, 2.14, 3.21; O8–H21 0.96, 1.39, 2.66; S9–H21 2.70, 1.55, 1.34